Calculated reactions, lowest barriers found (electronic energies, gas phase; products apart; ±1.3 kJ/mol)

Reactant: CC/C=C(/C)COC
Product: C=C(C)CCC.C=O
Barrier: 206 kJ/mol
Reaction energy: 36 kJ/mol

Reactant: CC/C=C(/C)COC
Product: C=C(C)/C=C/C.CO
Barrier: 283 kJ/mol
Reaction energy: 42 kJ/mol

Reactant: CC/C=C(/C)COC
Product: C=C(C)C(CC)OC
Barrier: 284 kJ/mol
Reaction energy: -14 kJ/mol

Reactant: CC/C=C(/C)COC
Product: CCCC1(C)COC1
Barrier: 408 kJ/mol
Reaction energy: 1 kJ/mol